Computed reactions, easiest found (electronic energies, gas phase; relative to separate molecules; products apart, ions in contact; closed-shell steps only)

reaction, barrier, reaction energy (kcal/mol)
CCC1SC1=C=N >> CC/C=C1/SC1=N  26.2 ± 2.1  -7.7 ± 0.5
CCC1SC1=C=N >> CCC(S)=C=C=N  51.6 ± 2.1  +0.5 ± 0.5
CCC1SC1=C=N >> C/C=C/SC#CN  62.2 ± 0.5  +5.1 ± 0.5
C=C(Br)C(/C=C/CC)CO >> C/C=C\[C@H]1[C@@H](CO)[C@]1(C)Br  58.3 ± 0.7  +6.7 ± 0.7
C=C(Br)C(/C=C/CC)CO >> CC[C@H]1C[C@]2(Br)[C@H]1[C@@H]2CO  64.5 ± 2.1  +15.3 ± 0.7
C=C(Br)C(/C=C/CC)CO >> C=C(Br)C(=C)/C=C/CC.O  68.5 ± 0.7  +8.4 ± 0.7
C=C(Br)C(/C=C/CC)CO >> CC/C=C/[C@H]1COC[C@H]1Br  78.3 ± 0.7  -8.0 ± 0.7
C=C(Br)C(/C=C/CC)CO >> C=C(Br)C/C=C/CC.C=O  93.0 ± 0.7  +20.1 ± 0.7
C=C(O)C(=O)Br.CCBr >> C=C(O)/C(Br)=[O+]\CC.[Br-]  47.8 ± 0.8  +36.4 ± 0.7
C=C(O)C(=O)Br.CCBr >> Br.C=C(O)C(=O)CCBr  62.2 ± 0.7  -2.0 ± 0.7
C=C(O)C(=O)Br.CCBr >> C=C(O)[C@](O)(Br)[C@@H](C)Br  87.6 ± 0.6  -5.5 ± 0.6
C=C=NOP.CSC(S)CO >> CSC(CO)S/C(C)=N\OP  41.0 ± 0.8  -40.5 ± 0.8